Easiest reactions found, calculated (gas phase, electronic energies; relative to the pair in contact; products in contact; from a machine-learned potential)

Reactant: O=[N+]([O-])c1ccc(/C=C/CCl)cc1.[Cl-]
Product: C=CC(Cl)c1ccc([N+](=O)[O-])cc1.[Cl-]
Reaction energy: +1.8 ± 1.0 kcal/mol
Barrier: 26.7 ± 1.0 kcal/mol

Reactant: C#CC/C=C/CCl.[C-]#N
Product: C#C/C=C/C=C.C#N.[Cl-]
Reaction energy: -25.7 ± 0.6 kcal/mol
Barrier: 13.0 ± 0.7 kcal/mol

Reactant: C#CC/C=C/CCl.[C-]#N
Product: C#CC/C=C/CC#N.[Cl-]
Reaction energy: -37.0 ± 0.6 kcal/mol
Barrier: 14.3 ± 0.6 kcal/mol

Reactant: C#CC/C=C/CCl.[C-]#N
Product: C#CCC(C#N)C=C.[Cl-]
Reaction energy: -31.8 ± 0.6 kcal/mol
Barrier: 18.3 ± 0.6 kcal/mol

Reactant: C#CC/C=C/CCl.[C-]#N
Product: [CH-]=C(C#N)C/C=C/CCl
Reaction energy: -2.2 ± 0.6 kcal/mol
Barrier: 20.5 ± 0.6 kcal/mol

Reactant: C#CC/C=C/CCl.[C-]#N
Product: N#C/C=[C-]\C/C=C/CCl
Reaction energy: -3.0 ± 0.6 kcal/mol
Barrier: 20.6 ± 0.6 kcal/mol

Reactant: C#CC/C=C/CCl.[C-]#N
Product: C#CC/C=C/[CH-]Cl.C#N
Reaction energy: +19.9 ± 0.6 kcal/mol
Barrier: 20.7 ± 0.6 kcal/mol

Reactant: C#CC/C=C/CCl.[C-]#N
Product: C#CCC=C=C.C#N.[Cl-]
Reaction energy: -7.9 ± 0.6 kcal/mol
Barrier: 23.8 ± 0.6 kcal/mol

Reactant: C#CC/C=C/CCl.[C-]#N
Product: C#CC[CH-]C(C#N)CCl
Reaction energy: +17.4 ± 0.6 kcal/mol
Barrier: 25.0 ± 0.6 kcal/mol

Reactant: C=C(C)/C=C/CCl.[C-]#N
Product: C=C(C)/C=C/CC#N.[Cl-]
Reaction energy: -35.1 ± 0.6 kcal/mol
Barrier: 13.2 ± 0.6 kcal/mol

Reactant: C=C(C)/C=C/CCl.[C-]#N
Product: C=C/C=C(\C)CC#N.[Cl-]
Reaction energy: -31.2 ± 0.6 kcal/mol
Barrier: 17.5 ± 0.7 kcal/mol

Reactant: C=C(C)/C=C/CCl.[C-]#N
Product: [CH2-]/C(C)=C/C(C#N)CCl
Reaction energy: +9.6 ± 0.6 kcal/mol
Barrier: 20.8 ± 0.6 kcal/mol

Reactant: C=C(C)/C=C/CCl.[C-]#N
Product: [CH2-]/C(C)=C\C(C#N)CCl
Reaction energy: +5.2 ± 0.6 kcal/mol
Barrier: 21.3 ± 0.7 kcal/mol

Reactant: C=C(C)/C=C/CCl.[C-]#N
Product: C=CC(C#N)C(=C)C.[Cl-]
Reaction energy: -31.1 ± 0.6 kcal/mol
Barrier: 22.8 ± 0.6 kcal/mol

Reactant: C=C(C)/C=C/CCl.[C-]#N
Product: C#N.C=C=CC(=C)C.[Cl-]
Reaction energy: +5.0 ± 0.6 kcal/mol
Barrier: 28.3 ± 0.6 kcal/mol

Reactant: C=CCCl.[C-]#N
Product: C=CCC#N.[Cl-]
Reaction energy: -37.6 ± 0.4 kcal/mol
Barrier: 13.0 ± 0.4 kcal/mol

Reactant: C=CCCl.[C-]#N
Product: [C-]#[N+]CC=C.[Cl-]
Reaction energy: -16.1 ± 0.4 kcal/mol
Barrier: 16.9 ± 0.4 kcal/mol

Reactant: C=CCCl.[C-]#N
Product: C#N.C=C=C.[Cl-]
Reaction energy: -7.8 ± 0.5 kcal/mol
Barrier: 24.8 ± 0.4 kcal/mol

Reactant: C=CCCl.[C-]#N
Product: [CH2-]C(C#N)CCl
Reaction energy: +23.8 ± 0.4 kcal/mol
Barrier: 28.7 ± 0.4 kcal/mol

Reactant: CS(=O)/C=C/CCl.[C-]#N
Product: C/S([O-])=C\C(C#N)CCl
Reaction energy: -3.0 ± 0.7 kcal/mol
Barrier: 14.8 ± 0.6 kcal/mol

Reactant: CS(=O)/C=C/CCl.[C-]#N
Product: C/S([O-])=C/C(C#N)CCl
Reaction energy: +0.7 ± 0.7 kcal/mol
Barrier: 16.2 ± 0.6 kcal/mol

Reactant: CS(=O)/C=C/CCl.[C-]#N
Product: C=CC(C#N)S(C)=O.[Cl-]
Reaction energy: -32.2 ± 0.6 kcal/mol
Barrier: 22.2 ± 0.7 kcal/mol

Reactant: C[Si](C)(C)/C=C/CCl.[C-]#N
Product: C[Si](C)(C)/C=C/CC#N.[Cl-]
Reaction energy: -35.9 ± 0.7 kcal/mol
Barrier: 14.6 ± 0.7 kcal/mol

Reactant: C[Si](C)(C)/C=C/CCl.[C-]#N
Product: C#N.C[Si](C)(C)/C=C/[CH-]Cl
Reaction energy: +13.6 ± 0.7 kcal/mol
Barrier: 18.6 ± 0.7 kcal/mol

Reactant: C[Si](C)(C)/C=C/CCl.[C-]#N
Product: C=CC(C#N)[Si](C)(C)C.[Cl-]
Reaction energy: -41.2 ± 0.7 kcal/mol
Barrier: 19.4 ± 0.7 kcal/mol

Reactant: C[Si](C)(C)/C=C/CCl.[C-]#N
Product: C[Si](C)(C)[CH-]C(C#N)CCl
Reaction energy: +6.8 ± 0.7 kcal/mol
Barrier: 19.8 ± 0.7 kcal/mol

Reactant: C[Si](C)(C)/C=C/CCl.[C-]#N
Product: C#N.C=C=C[Si](C)(C)C.[Cl-]
Reaction energy: -2.0 ± 0.7 kcal/mol
Barrier: 26.0 ± 0.7 kcal/mol

Reactant: C[Si](C)(C)/C=C/CCl.[C-]#N
Product: C#C[Si](C)(C)C.CCl.[C-]#N
Reaction energy: +24.2 ± 0.7 kcal/mol
Barrier: 69.6 ± 0.7 kcal/mol

Reactant: CS(=O)(=O)/C=C/CCl.[C-]#N
Product: CS(=O)([O-])=CC(C#N)CCl
Reaction energy: -8.0 ± 0.7 kcal/mol
Barrier: 12.3 ± 0.8 kcal/mol

Reactant: CS(=O)(=O)/C=C/CCl.[C-]#N
Product: C#N.CS(=O)([O-])=C/C=C/Cl
Reaction energy: +7.3 ± 0.7 kcal/mol
Barrier: 16.2 ± 0.7 kcal/mol

Reactant: CS(=O)(=O)/C=C/CCl.[C-]#N
Product: C#N.C=S(=O)([O-])/C=C/CCl
Reaction energy: +19.5 ± 0.7 kcal/mol
Barrier: 21.3 ± 0.7 kcal/mol

Reactant: CS(=O)(=O)/C=C/CCl.[C-]#N
Product: C=CC(C#N)S(C)(=O)=O.[Cl-]
Reaction energy: -32.4 ± 0.7 kcal/mol
Barrier: 22.2 ± 0.7 kcal/mol

Reactant: CC(=O)O/C=C/CCl.[C-]#N
Product: CC([O-])(C#N)O/C=C/CCl
Reaction energy: -4.9 ± 0.7 kcal/mol
Barrier: 5.1 ± 0.7 kcal/mol

Reactant: CC(=O)O/C=C/CCl.[C-]#N
Product: CC(=O)C#N.[O-]/C=C/CCl
Reaction energy: -0.3 ± 0.7 kcal/mol
Barrier: 10.6 ± 0.7 kcal/mol

Reactant: CC(=O)O/C=C/CCl.[C-]#N
Product: C=CC(C#N)OC(C)=O.[Cl-]
Reaction energy: -32.2 ± 0.7 kcal/mol
Barrier: 17.6 ± 0.7 kcal/mol

Reactant: CC(=O)O/C=C/CCl.[C-]#N
Product: CC(=O)O[CH-]C(C#N)CCl
Reaction energy: +14.6 ± 0.7 kcal/mol
Barrier: 24.9 ± 0.7 kcal/mol

Reactant: F/C=C\CCl.[CH2-]C#N
Product: C=CC(F)CC#N.[Cl-]
Reaction energy: -47.2 ± 0.6 kcal/mol
Barrier: 7.9 ± 0.6 kcal/mol

Reactant: F/C=C\CCl.[CH2-]C#N
Product: N#CCC([CH-]F)CCl
Reaction energy: +3.5 ± 0.6 kcal/mol
Barrier: 15.6 ± 0.7 kcal/mol

Reactant: F/C=C\CCl.[CH2-]C#N
Product: CC#N.F/C=C\[CH-]Cl
Reaction energy: +4.9 ± 0.6 kcal/mol
Barrier: 15.7 ± 0.6 kcal/mol

Reactant: F/C=C\CCl.[CH2-]C#N
Product: CC#N.F/C=[C-]\CCl
Reaction energy: +6.2 ± 0.6 kcal/mol
Barrier: 15.8 ± 0.6 kcal/mol

Reactant: F/C=C\CCl.[CH2-]C#N
Product: N#CCC/C=C\F.[Cl-]
Reaction energy: -53.6 ± 0.6 kcal/mol
Barrier: 28.1 ± 2.1 kcal/mol

Reactant: F/C=C\CCl.[CH2-]C#N
Product: C#C[N-]C(CF)CCl
Reaction energy: +9.9 ± 0.6 kcal/mol
Barrier: 48.3 ± 0.6 kcal/mol

Reactant: Cl/C=C/CCl.[CH2-]C#N
Product: N#CCC/C=C/Cl.[Cl-]
Reaction energy: -54.2 ± 0.6 kcal/mol
Barrier: 6.1 ± 0.6 kcal/mol

Reactant: Cl/C=C/CCl.[CH2-]C#N
Product: C=CC(Cl)CC#N.[Cl-]
Reaction energy: -41.8 ± 0.6 kcal/mol
Barrier: 9.5 ± 0.6 kcal/mol

Reactant: Cl/C=C/CCl.[CH2-]C#N
Product: CC#N.Cl/[C-]=C/CCl
Reaction energy: +0.5 ± 0.6 kcal/mol
Barrier: 10.3 ± 0.6 kcal/mol

Reactant: Cl/C=C/CCl.[CH2-]C#N
Product: N#CCC([CH-]Cl)CCl
Reaction energy: -5.4 ± 0.6 kcal/mol
Barrier: 11.3 ± 0.6 kcal/mol

Reactant: Cl/C=C/CCl.[CH2-]C#N
Product: CC#N.Cl/C=C/[CH-]Cl
Reaction energy: +2.6 ± 0.6 kcal/mol
Barrier: 13.5 ± 0.6 kcal/mol

Reactant: Cl/C=C/CCl.[CH2-]C#N
Product: CC#N.Cl/C=[C-]/CCl
Reaction energy: +8.6 ± 0.6 kcal/mol
Barrier: 17.2 ± 0.6 kcal/mol

Reactant: OCC/C=C/CCl.[CH2-]C#N
Product: C=CC(CC#N)CCO.[Cl-]
Reaction energy: -46.1 ± 0.7 kcal/mol
Barrier: 11.4 ± 0.7 kcal/mol

Reactant: CC(C)(C)/C=C/CCl.[CH2-]C#N
Product: CC(C)(C)/C=C/CCC#N.[Cl-]
Reaction energy: -49.8 ± 0.8 kcal/mol
Barrier: 11.2 ± 0.8 kcal/mol

Reactant: CC(C)(C)/C=C/CCl.[CH2-]C#N
Product: C=CC(CC#N)C(C)(C)C.[Cl-]
Reaction energy: -46.2 ± 0.8 kcal/mol
Barrier: 12.8 ± 0.8 kcal/mol

Reactant: CC(C)(C)/C=C/CCl.[CH2-]C#N
Product: CC#N.CC(C)(C)/C=C/[CH-]Cl
Reaction energy: +10.4 ± 0.8 kcal/mol
Barrier: 16.4 ± 0.8 kcal/mol

Reactant: CC(C)(C)/C=C/CCl.[CH2-]C#N
Product: CC#N.CC(C)(C)/[C-]=C/CCl
Reaction energy: +19.5 ± 0.8 kcal/mol
Barrier: 22.8 ± 0.8 kcal/mol

Reactant: CC(C)(C)/C=C/CCl.[CH2-]C#N
Product: CC#N.CC(C)(C)/C=[C-]/CCl
Reaction energy: +17.3 ± 0.8 kcal/mol
Barrier: 23.4 ± 0.8 kcal/mol

Reactant: CC(C)(C)/C=C/CCl.[CH2-]C#N
Product: C=CC(C)C(C)(C)CC#N.[Cl-]
Reaction energy: -52.7 ± 0.8 kcal/mol
Barrier: 65.2 ± 0.8 kcal/mol